Easiest reactions found, calculated (gas phase, no zero-point energy; reactants and products apart; ±3 kJ/mol)

reaction, barrier, reaction energy (kJ/mol)
C#CC1CP1.OC1=C(F)CN1 >> C=C([C@@H]1CP1)[C@]1(F)CNC1=O  73  -314
C#CC1CP1.OC1=C(F)CN1 >> OC1=NC[C@@]1(F)/C=C/[C@@H]1CP1  78  -251
C#CC1CP1.OC1=C(F)CN1 >> C=C([C@@H]1CP1)[C@@]1(F)CNC1=O  89  -313
C#CC1CP1.OC1=C(F)CN1 >> O=C1NC[C@@]1(F)/C=C/[C@H]1CP1  95  -315
S[C@@H]1C[C@@H](Br)CN1 >> [S-][C@@H]1C[C@@H](Br)C[NH2+]1  117  74
CCOC#CC(C)SN >> C=C.CC(C=C=O)SN  140  -48